Easiest reactions found, calculated (gas phase, no zero-point energy; products apart; closed-shell steps only; from a machine-learned potential)

From CC(C)=C(Br)C#CCON
- C=C=CC(Br)=C(C)C.N=O: barrier 196 ± 3 kJ/mol; reaction energy 97 ± 3 kJ/mol

* * *

From CCC1(C(=S)S)OCCO1
- C=C.SC(S)=C1OCCO1: barrier 231 ± 3 kJ/mol; reaction energy 151 ± 3 kJ/mol  (loss of ethylene)
- CC[C@]1(OCC=O)S[C@@H]1S: barrier 252 ± 9 kJ/mol; reaction energy 58 ± 3 kJ/mol
- CC[C@]12OC[C@H](O1)C2(S)S: barrier 280 ± 9 kJ/mol; reaction energy 73 ± 3 kJ/mol
- C/C=C(/OCCO)C(=S)S: barrier 304 ± 3 kJ/mol; reaction energy 67 ± 3 kJ/mol
- CC=O.CCC(=O)C(=S)S: barrier 346 ± 3 kJ/mol; reaction energy 20 ± 3 kJ/mol  (loss of acetaldehyde)

* * *

From [SiH3][C@]1(Cl)CC[Si@H](Cl)O1
- O=C([SiH3])CC[SiH](Cl)Cl: barrier 120 ± 2 kJ/mol; reaction energy 16 ± 2 kJ/mol
- Cl[SiH2][C@H]1CC[Si@H](Cl)O1: barrier 138 ± 2 kJ/mol; reaction energy -140 ± 2 kJ/mol
- Cl.[SiH3]C1=CC[SiH](Cl)O1: barrier 161 ± 2 kJ/mol; reaction energy 63 ± 2 kJ/mol  (loss of hydrogen chloride)
- Cl[C@H]1CC[Si@H](Cl)O[SiH2]1: barrier 197 ± 2 kJ/mol; reaction energy -198 ± 2 kJ/mol
- [SiH3][C@@H]1O[Si@@H](Cl)C[C@@H]1Cl: barrier 245 ± 2 kJ/mol; reaction energy 16 ± 2 kJ/mol
- O[SiH](Cl)CCC(=[SiH2])Cl: barrier 297 ± 2 kJ/mol; reaction energy 96 ± 2 kJ/mol